Easiest reactions found, calculated (gas phase, electronic energies; reactants and products apart; closed-shell steps only; machine-learned potential)

C=Cc1ccno1.O=C1NSSN1

| product | barrier (kcal/mol) | reaction energy (kcal/mol) |
|---|---|---|
| CC(OC1=NSSN1)c1ccno1 | 34.5 ± 0.9 | -6.2 ± 0.9 |
| c1cc(CCOC2=NSSN2)on1 | 37.4 ± 0.9 | -6.2 ± 0.9 |
| C1=NOC2=CCC3(NSSN3)OC12 | 52.6 ± 0.9 | 8.4 ± 0.9 |

* * *

CC(=O)C(=O)CP(C)C

| product | barrier (kcal/mol) | reaction energy (kcal/mol) |
|---|---|---|
| C=C(O)C(C)=O.C=PC | 44.2 ± 0.6 | 34.9 ± 0.6 |
| CP(C)/C=C1/OC1(C)O | 51.2 ± 0.6 | 33.8 ± 0.6 |
| CC(=O)/C(O)=C/P(C)C | 67.4 ± 0.6 | 2.3 ± 0.6 |
| C=C1OC1(C)OP(C)C | 70.6 ± 0.6 | 30.3 ± 0.6 |
| C=C(O)C(=O)CP(C)C | 72.5 ± 0.6 | 6.2 ± 0.6 |
| C=PC.CC(=O)C(C)=O | 91.2 ± 0.7 | 31.0 ± 0.6 |

* * *

CB(N)[C@]1(C)OC[C@@H]1C

| product | barrier (kcal/mol) | reaction energy (kcal/mol) |
|---|---|---|
| C=C(B(C)N)C(C)CO | 54.8 ± 0.6 | -6.6 ± 0.6 |
| C=CC.CB(N)C(C)=O | 64.8 ± 0.7 | 5.5 ± 0.7 |
| CB(N)C[C@H]1CO[C@@H]1C | 105.6 ± 0.7 | 1.2 ± 0.6 |

* * *

CNOC(=O)C(C)C#N

| product | barrier (kcal/mol) | reaction energy (kcal/mol) |
|---|---|---|
| C=N.CC(C#N)C(=O)O | 41.9 ± 0.6 | -19.7 ± 0.6 |
| CC1C(=N)N(C)OC1=O | 62.7 ± 0.6 | -6.6 ± 0.6 |
| CNO/C(O)=C(/C)C#N | 68.8 ± 0.6 | 14.6 ± 0.6 |
| CNOC(=O)C1(C)C=N1 | 81.9 ± 2.1 | 38.1 ± 0.6 |
| CNOC(=O)C(C)=C=N | 83.6 ± 0.6 | 18.4 ± 0.6 |